Calculated relative energies of isomers, kcal/mol (gas phase, no zero-point energy; best shapes found; machine-learned potential)

isomer,energy
C[C@@H]1[C@H]2C[C@]1(C)NC2=O,0.0
C/C=C\C1=[NH+][C-](C)CO1,50.0 ± 0.6
C[C@@H]1C=C2N[C@@]1(C)CO2,75.2 ± 0.6

---

isomer,energy
CC/C(N)=C1/OCC(Br)=C1Cl,0.0
CCC(N)=C=C(Cl)C(Br)C=O,16.3 ± 0.8
CCC(N)(C#CCl)O/C=C\Br,41.8 ± 0.8

---

isomer,energy
CC(C(=O)ON)C(C)(C)O,0.0
C[C@@H](C(C)(C)O)[C@]1(O)NO1,21.3 ± 0.7
C/C(=C(\O)ON)C(C)(C)O,30.2 ± 0.7

---

isomer,energy
O=C(CO)SCBr,0.0
OCC(=S)OCBr,11.4 ± 0.5
O/C=C(/S)OCBr,25.3 ± 0.5
SC1(OCBr)CO1,36.2 ± 0.5

---

isomer,energy
C=C(F)N1COC=N1,0.0
FC1=CC2NN1CO2,17.4 ± 0.6
F[C@@]12C[C@H]3OCN1N32,19.1 ± 0.6
C=C(F)[N+]1=COC[N-]1,31.7 ± 0.6

---

isomer,energy
C=C([O-])CC1=N[S+]=CC1=O,0.0
C=C1CC2=NSC(O1)C2=O,9.6 ± 2.1
C=C1O[C@@H]2SN3C(=C2O)[C@@H]13,41.7 ± 2.1

---

isomer,energy
[OH+]=CCBr,0.0
OC1C[Br+]1,1.0 ± 0.3
BrC1C[OH+]1,27.0 ± 0.3
OC[CH+]Br,30.2 ± 0.3

---

isomer,energy
C=C1CC(=C)C(=O)C(C)CS1,0.0
C=C(C)C(=O)C(=C)CC(C)=S,10.0 ± 0.8
C=C(C)C(=O)C(=C)/C=C(\C)S,12.4 ± 0.8
C=C(C)C1=C2CSC(C)(C2)O1,36.3 ± 0.8

---

isomer,energy
CSC(=O)C[SiH](N)C(=N)O,0.0
CS[C@@]1(O)C[Si@H](N)C(=O)N1,1.7 ± 0.7
CS[C@@]1(O)C[Si@H](N)C(O)=N1,8.6 ± 0.7

---

isomer,energy
OCC(=S)OCc1cccs1,0.0
C=C1SC=CC1SC(=O)CO,6.8 ± 0.8
O/C=C1/OCC2(CC=CS2)S1,18.8 ± 0.8
OC[C@@]1(S)OC=C2SC=C[C@@H]21,22.4 ± 0.8
SC1(OCc2cccs2)CO1,26.4 ± 0.8